Computed reactions, easiest found (gas phase, no zero-point energy; reactants and products apart; closed-shell steps only; from a machine-learned potential)

reactant: C=C(C)CCCOC
product: C=C(C)C.C=COC
barrier: 57.5 ± 0.3 kcal/mol
reaction energy: +19.0 ± 0.3 kcal/mol

reactant: C=C(C)CCCOC
product: C=CCC(=C)C.CO
barrier: 74.0 ± 0.3 kcal/mol
reaction energy: +16.9 ± 0.3 kcal/mol

reactant: C=C(C)CCCOC
product: COCC[C@@H]1C[C@@H]1C
barrier: 79.7 ± 2.0 kcal/mol
reaction energy: +8.6 ± 0.3 kcal/mol

reactant: C=C(C)CCCOC
product: COCC1CC1(C)C
barrier: 83.1 ± 2.0 kcal/mol
reaction energy: +5.9 ± 0.3 kcal/mol

reactant: C=C(C)CCCOC
product: CCC1(C)CCCO1
barrier: 87.3 ± 0.3 kcal/mol
reaction energy: -22.0 ± 0.3 kcal/mol

reactant: C=C(C)CCCOC
product: CC1CCCOCC1
barrier: 99.2 ± 0.3 kcal/mol
reaction energy: -15.6 ± 0.3 kcal/mol

reactant: C=C(C)CCCOC
product: CO[C@@H]1CC[C@H](C)C1
barrier: 104.0 ± 0.5 kcal/mol
reaction energy: -15.5 ± 0.3 kcal/mol

reactant: C=C(C)CCCOC
product: C#CC.CCCOC
barrier: 117.6 ± 0.3 kcal/mol
reaction energy: +35.8 ± 0.3 kcal/mol

---

reactant: C#C/C=[NH+]/[BH2-]C
product: C#CCNBC
barrier: 25.7 ± 0.4 kcal/mol
reaction energy: -34.4 ± 0.4 kcal/mol

reactant: C#C/C=[NH+]/[BH2-]C
product: BN=CC#C.C
barrier: 50.5 ± 0.5 kcal/mol
reaction energy: +16.7 ± 0.4 kcal/mol

reactant: C#C/C=[NH+]/[BH2-]C
product: C=C=C[NH+]1[BH2-]C1
barrier: 70.5 ± 0.6 kcal/mol
reaction energy: +5.6 ± 0.4 kcal/mol

---

reactant: C=CN(CC)OCC=O
product: C/C=[N+](/CC)O/C=C\[O-]
barrier: 43.1 ± 0.6 kcal/mol
reaction energy: +34.2 ± 0.6 kcal/mol

reactant: C=CN(CC)OCC=O
product: CCN1CCOC=CO1
barrier: 60.2 ± 0.6 kcal/mol
reaction energy: +0.6 ± 0.6 kcal/mol

reactant: C=CN(CC)OCC=O
product: C=C/N=C\C.O=CCO
barrier: 60.6 ± 0.6 kcal/mol
reaction energy: -21.2 ± 0.6 kcal/mol

---

reactant: CC(N)/C(=C\SN)SN
product: C/C(N)=C(\C=S)SN.N
barrier: 60.6 ± 2.1 kcal/mol
reaction energy: -5.5 ± 0.6 kcal/mol

reactant: CC(N)/C(=C\SN)SN
product: CC(N)C(CSN)=S=N
barrier: 79.3 ± 0.6 kcal/mol
reaction energy: +18.7 ± 0.7 kcal/mol

reactant: CC(N)/C(=C\SN)SN
product: C[C@@H](N)[C@@H](C=S=N)SN
barrier: 81.5 ± 0.7 kcal/mol
reaction energy: +19.3 ± 0.6 kcal/mol

reactant: CC(N)/C(=C\SN)SN
product: CC=N.NS/C=C/SN
barrier: 99.9 ± 0.7 kcal/mol
reaction energy: +19.7 ± 0.7 kcal/mol

---

reactant: CC(=O)C1=C(S)CC1C
product: C/C(O)=C1/C(=S)CC1C
barrier: 6.9 ± 0.6 kcal/mol
reaction energy: -2.8 ± 0.6 kcal/mol

reactant: CC(=O)C1=C(S)CC1C
product: C=C(S)/C(=C/C)C(C)=O
barrier: 35.4 ± 0.6 kcal/mol
reaction energy: +1.1 ± 0.6 kcal/mol

reactant: CC(=O)C1=C(S)CC1C
product: C=CCC(S)=C=C(C)O
barrier: 66.2 ± 0.6 kcal/mol
reaction energy: +26.8 ± 0.6 kcal/mol

reactant: CC(=O)C1=C(S)CC1C
product: CC(=O)C(=C=S)C(C)C
barrier: 67.0 ± 0.6 kcal/mol
reaction energy: -4.8 ± 0.6 kcal/mol

reactant: CC(=O)C1=C(S)CC1C
product: C/C(O)=C1/C(S)=CC1C
barrier: 81.2 ± 0.6 kcal/mol
reaction energy: +15.8 ± 0.6 kcal/mol

---

reactant: O=N[C@@H]1[C@H]2O[C@@]12Br
product: O=N/C=C\C(=O)Br
barrier: 14.9 ± 0.6 kcal/mol
reaction energy: -67.8 ± 0.5 kcal/mol

reactant: O=N[C@@H]1[C@H]2O[C@@]12Br
product: O=C/C(Br)=C\N=O
barrier: 17.2 ± 0.5 kcal/mol
reaction energy: -61.0 ± 0.5 kcal/mol

reactant: O=N[C@@H]1[C@H]2O[C@@]12Br
product: O=C(Br)C1C=NO1
barrier: 17.2 ± 0.5 kcal/mol
reaction energy: -68.5 ± 0.5 kcal/mol

reactant: O=N[C@@H]1[C@H]2O[C@@]12Br
product: O=CC1(Br)C=NO1
barrier: 17.2 ± 0.5 kcal/mol
reaction energy: -59.7 ± 0.5 kcal/mol

---

reactant: CN(C)CS.ClC1=C2CC2=CO1
product: CN(C)CS[C@@H]1O[C@@H](Cl)C2=C1C2
barrier: 32.3 ± 0.9 kcal/mol
reaction energy: -16.0 ± 0.8 kcal/mol

reactant: CN(C)CS.ClC1=C2CC2=CO1
product: CN(CS)CC1(Cl)OCC2=C1C2
barrier: 50.1 ± 0.8 kcal/mol
reaction energy: -18.8 ± 0.8 kcal/mol

reactant: CN(C)CS.ClC1=C2CC2=CO1
product: CN(C)CSC12COC(Cl)=C1C2
barrier: 52.7 ± 2.2 kcal/mol
reaction energy: -29.3 ± 0.8 kcal/mol

reactant: CN(C)CS.ClC1=C2CC2=CO1
product: CN(C)CS[C@@]12CC1=CO[C@@H]2Cl
barrier: 54.0 ± 2.2 kcal/mol
reaction energy: -33.8 ± 0.8 kcal/mol

---

reactant: C=C1CC1CN.Fc1cncs1
product: NC[C@@H]1C[C@]12C[C@@]1(F)C=N[C@@H]2S1
barrier: 24.1 ± 0.8 kcal/mol
reaction energy: -28.9 ± 0.8 kcal/mol

reactant: C=C1CC1CN.Fc1cncs1
product: C=C1C[C@@H]1CN[C@H]1NC=C(F)S1
barrier: 47.3 ± 0.9 kcal/mol
reaction energy: +1.3 ± 0.8 kcal/mol

reactant: C=C1CC1CN.Fc1cncs1
product: C=C1C[C@@]1(CN)[C@]1(F)C=NCS1
barrier: 60.2 ± 0.8 kcal/mol
reaction energy: -14.8 ± 0.8 kcal/mol

---

reactant: O=C=C(Cl)/C=N/CP(O)NO
product: N=P(O)(O)C/N=C/C(Cl)=C=O
barrier: 47.4 ± 2.1 kcal/mol
reaction energy: -63.1 ± 0.8 kcal/mol

reactant: O=C=C(Cl)/C=N/CP(O)NO
product: O.O=C=C(Cl)/C=N/C/P=N/O
barrier: 54.4 ± 0.8 kcal/mol
reaction energy: +38.4 ± 0.8 kcal/mol

reactant: O=C=C(Cl)/C=N/CP(O)NO
product: C/N=C/C(Cl)=C=O.O=PNO
barrier: 76.9 ± 0.8 kcal/mol
reaction energy: +6.4 ± 0.8 kcal/mol

---

reactant: C=C=CC(C)(Cl)OC
product: C=C=CC(=C)OC.Cl
barrier: 29.1 ± 0.6 kcal/mol
reaction energy: +15.7 ± 0.6 kcal/mol

reactant: C=C=CC(C)(Cl)OC
product: C#CC.C=C(Cl)OC
barrier: 67.4 ± 0.6 kcal/mol
reaction energy: +25.9 ± 0.6 kcal/mol

reactant: C=C=CC(C)(Cl)OC
product: C=C=CC(C)=O.CCl
barrier: 68.7 ± 0.6 kcal/mol
reaction energy: -0.3 ± 0.6 kcal/mol

reactant: C=C=CC(C)(Cl)OC
product: C=C=C=C(C)Cl.CO
barrier: 72.2 ± 0.6 kcal/mol
reaction energy: +27.5 ± 0.6 kcal/mol

reactant: C=C=CC(C)(Cl)OC
product: C=C=CC(=C)Cl.CO
barrier: 73.6 ± 0.6 kcal/mol
reaction energy: +19.4 ± 0.6 kcal/mol

---

reactant: CN=C=C(F)C=N
product: C[NH+]1[C-]=C(F)C=N1
barrier: 46.4 ± 0.6 kcal/mol
reaction energy: +34.4 ± 0.5 kcal/mol

reactant: CN=C=C(F)C=N
product: CN/C=C(/F)C#N
barrier: 50.8 ± 2.1 kcal/mol
reaction energy: -24.3 ± 0.5 kcal/mol

reactant: CN=C=C(F)C=N
product: C=N[C]/C(F)=C\N
barrier: 55.9 ± 0.5 kcal/mol
reaction energy: +11.9 ± 0.5 kcal/mol

reactant: CN=C=C(F)C=N
product: C=N/C=C(/F)C=N
barrier: 74.5 ± 0.5 kcal/mol
reaction energy: -13.4 ± 0.5 kcal/mol

reactant: CN=C=C(F)C=N
product: C=NC#CC=N.F
barrier: 84.4 ± 0.6 kcal/mol
reaction energy: +17.9 ± 0.5 kcal/mol

---

reactant: C=C=C(CBr)C(=O)C(C)N
product: C=C1[NH2+]C(C)C([O-])=C1CBr
barrier: 18.6 ± 0.7 kcal/mol
reaction energy: -1.7 ± 0.7 kcal/mol

reactant: C=C=C(CBr)C(=O)C(C)N
product: C=C=C(CBr)C(=O)C=C.N
barrier: 67.7 ± 0.7 kcal/mol
reaction energy: +17.1 ± 0.7 kcal/mol